Calculated reactions (gas phase, electronic energies; relative to separate molecules; closed-shell steps only; machine-learned potential)

C=C1CCCC1OC=O
  O=COCC1=CCCC1   barrier 42.9 ± 0.4 kcal/mol
  CC1=CCCC1.O=C=O   barrier 49.0 ± 0.4 kcal/mol
  C=C1C=CCC1.O=CO   barrier 59.9 ± 0.4 kcal/mol
  C=CC/C(C)=C\OC=O   barrier 85.6 ± 2.0 kcal/mol

C1=NCPC1.CC(S)(Br)CS
  C[C@@](Br)(CS)S[C@H]1CPCN1   barrier 29.1 ± 0.8 kcal/mol
  C1=[NH+]CPC1.C=C(S)CS.[Br-]   barrier 38.1 ± 0.8 kcal/mol

C=C(C)/C(=C/Cl)CC=O
  C=C(C)C(=C)CCl.[C-]#[O+]   barrier 50.2 ± 0.6 kcal/mol
  CC1=C2C[C@@H](OC1)[C@@H]2Cl   barrier 69.7 ± 0.6 kcal/mol
  CC1=C2C[C@@H](C1)O[C@@H]2Cl   barrier 88.5 ± 2.1 kcal/mol

CN(CF)[C@@H](F)[C@@H]1CO1
  CN(/C=C1/CO1)CF.F   barrier 50.9 ± 0.6 kcal/mol
  CC(=O)C(F)N(C)CF   barrier 61.2 ± 2.1 kcal/mol
  CN(CF)C(F)CC=O   barrier 61.9 ± 2.1 kcal/mol
  CN(CF)/C(F)=C/CO   barrier 70.3 ± 0.6 kcal/mol
  C[NH+](CF)C(F)[C-]1CO1   barrier 78.4 ± 0.6 kcal/mol

C[C@@H](CCN)C[C@H](N)CF
  C=C(N)CC(C)CCN.F   barrier 68.5 ± 0.7 kcal/mol
  C[C@@H](CCN)C[C@H]([NH3+])[CH-]F   barrier 72.7 ± 0.7 kcal/mol
  CC(CCN)CCC=N.F   barrier 74.6 ± 0.7 kcal/mol
  C=N.CC(C)CC(N)CF   barrier 106.4 ± 0.7 kcal/mol
  CC(CC=N)CCN.CF   barrier 106.8 ± 0.7 kcal/mol

C=C1CCCC1(C)S
  C[C@@]12CCC[C@]1(C)S2   barrier 47.1 ± 0.6 kcal/mol
  CC1=C(CS)CCC1   barrier 54.5 ± 2.1 kcal/mol
  C=C1CCC=C1C.S   barrier 59.1 ± 2.1 kcal/mol
  C=CCCCC(C)=S   barrier 73.9 ± 0.6 kcal/mol
  C=C(CCC)C(C)=S   barrier 76.3 ± 0.6 kcal/mol
  C[C@@]12CCC[C@]1(S)C2   barrier 80.9 ± 0.6 kcal/mol
  C=C1CC[C@@H](S)[C@H]1C   barrier 81.7 ± 0.6 kcal/mol
  C=CC/C(C)=C(/C)S   barrier 83.7 ± 2.1 kcal/mol

FC1C=NC1.O=C1NCON1
  F[C@@H]1C=N[C@H]1O[C@H]1NCON1   barrier 65.9 ± 0.8 kcal/mol

C[C@@]12COC[C@@H]1OC2=O
  CC1=CCOC1.O=C=O   barrier 42.0 ± 0.4 kcal/mol
  CC(=C=O)COCC=O   barrier 59.0 ± 0.4 kcal/mol
  C[C@@]12CO[C@@H](C1)OC2=O   barrier 59.6 ± 0.4 kcal/mol

C=C(C=S)/C(S)=C/C
  C=C1/C(=C/C)SC1S   barrier 37.5 ± 2.1 kcal/mol
  C=C1C(=S)[C@@H](C)[C@H]1S   barrier 38.0 ± 0.6 kcal/mol
  C=C1CSS/C1=C\C   barrier 43.2 ± 2.1 kcal/mol
  C=C/C(S)=C(\C)C=S   barrier 67.9 ± 0.6 kcal/mol